Calculated relative energies of isomers, kcal/mol (gas phase, electronic energies; best shapes found)

| isomer | energy |
|---|---|
| C=N/C(F)=C/CC | 0.0 |
| C=N/C(F)=C\CC | 0.3 ± 0.5 |
| CCC1CN=C1F | 0.6 ± 0.5 |
| CC[C@@]12CN1[C@H]2F | 25.1 ± 0.5 |

---

| isomer | energy |
|---|---|
| C=C(C)CSN=C=O | 0.0 |
| CC12COC1=NSC2 | 22.8 ± 0.6 |
| C[C@@]12[CH-][S+]=N[C@H]1OC2 | 76.7 ± 0.6 |

---

| isomer | energy |
|---|---|
| O=C1CCSC1O | 0.0 |
| O=CC(=O)CCS | 10.8 ± 0.5 |
| O=CC1(O)CCS1 | 13.3 ± 0.5 |

---

| isomer | energy |
|---|---|
| CN1CO[C@@](C)(Cl)[C@@H](S)C1 | 0.0 |
| C[C@@H](Cl)[C@]1(S)CN(C)CO1 | 6.9 ± 0.7 |
| C/C(Cl)=C(\S)CN(C)CO | 16.6 ± 0.7 |

---

| isomer | energy |
|---|---|
| CNO[C@@H](C)[C@@H]1N=N[C@H](C)O1 | 0.0 |
| CNOC(C)/C=N\NCC=O | 12.0 ± 0.8 |
| CNOC(C)/C=N/NCC=O | 13.4 ± 0.8 |
| C=CO[C@@H](N=N)[C@H](C)ONC | 28.2 ± 0.8 |

---

| isomer | energy |
|---|---|
| C=C1O[C@@H](C)[C@H]1CCN | 0.0 |
| C=CO/C(C)=C/CCN | 2.3 ± 0.6 |
| C=C=C(CCN)C(C)O | 4.5 ± 0.6 |

---

| isomer | energy |
|---|---|
| C=C1CCCC1=O | 0.0 |
| C1CC2=C(C1)OC2 | 47.2 ± 0.3 |
| OCC1=C=CCC1 | 76.3 ± 0.3 |

---

| isomer | energy |
|---|---|
| OC1=CC(O)=NC1 | 0.0 |
| CNC(=O)C=C=O | 0.6 ± 0.5 |
| C/N=C(/O)C=C=O | 13.2 ± 0.5 |
| C=N/C(O)=C\C=O | 21.8 ± 0.5 |

---

| isomer | energy |
|---|---|
| C=C1C/C(=C\C)N1N | 0.0 |
| C=C(CC#CC)NN | 8.6 ± 0.6 |
| C=C=C1CC1(C)NN | 28.6 ± 0.6 |

---

| isomer | energy |
|---|---|
| N=CNC(=O)/C(F)=C(\N)F | 0.0 |
| N=C(F)[C@@]1(F)NC=N[C@H]1O | 4.2 ± 0.7 |
| NC1(F)NC=NOC=C1F | 58.9 ± 0.7 |
| N=CN(O)/C=C(/F)C(=N)F | 59.2 ± 0.7 |
| N=CNO/C=C(\F)C(=N)F | 67.1 ± 0.7 |
| N=C=NO/C=C(/F)C(N)F | 78.3 ± 0.7 |
| N=CN1OC1/C(F)=C(\N)F | 82.3 ± 0.7 |